Loss of hydrogen chloride: 15 computed examples (electronic energies, gas phase; products apart; closed-shell steps only)

(barrier, reaction energy; kcal/mol)
- CC/C(=C(\C)N)N(C)Cl → CC/C(=N\C)C(C)=N.Cl: 1.6 ± 0.6, -16.5 ± 0.6
- N=CC(Cl)=C=CON → Cl.N=C=C=C=CON: 65.2 ± 2.1, 33.0 ± 0.6
- CO[C@](F)(Cl)[C@H](C)PC → CO/C(F)=C(\C)PC.Cl: 37.7 ± 0.6, 22.1 ± 0.6
- COCC(S)(Cl)C=N → COCC(=S)C=N.Cl: 44.8 ± 0.6, 13.9 ± 0.6
- CCOC(C)(N)Cl → CCOC(C)=N.Cl: 12.9 ± 0.5, 7.0 ± 0.5
- O[C@]1(C[SiH3])SNC[C@@H]1Cl → Cl.OC1(C[SiH3])C=CNS1: 57.1 ± 0.7, 15.1 ± 0.6
- CCC(Cl)(CCl)C(C)C → CC/C(=C/Cl)C(C)C.Cl: 51.9 ± 0.6, 18.0 ± 0.6
- CO[C@H](CBr)[C@H](C)Cl → C=CC(CBr)OC.Cl: 61.5 ± 0.6, 21.2 ± 0.6
- C=C[C@](C)(Cl)[C@@H](C)Cl → C=CC(=C)C(C)Cl.Cl: 52.7 ± 0.6, 17.1 ± 0.6
- ClN[C@H]1[C@H]2C[C@@]12Cl → Cl.N=C1[C@H]2C[C@@]12Cl: 65.7 ± 2.1, -8.1 ± 0.5
- N[C@H]1C[C@@]1(O)Cl → Cl.NC1CC1=O: 45.2 ± 0.5, 21.3 ± 0.4
- C=CC(Cl)=C=C(S)C(C)(C)C → C=CC#CC(=S)C(C)(C)C.Cl: 34.2 ± 0.8, 13.5 ± 0.8
- COCC(S)(Cl)C=N → CO/C=C(/S)C=N.Cl: 50.0 ± 0.6, 8.5 ± 0.6
- N[C@H]1C[C@@]1(O)Cl → C=C(O)C=N.Cl: 26.7 ± 0.4, -6.0 ± 0.4
- O=C1OC(Cl)CCS1 → Cl.O=C1OC=CCS1: 51.6 ± 0.6, 16.1 ± 0.6